Isomers, calculated energies in kJ/mol (gas phase, no zero-point energy; best shapes found)

isomer,energy
CN(C)C#N,0
CN1CC1=N,118 ± 2
[CH2-][NH+](C)C#N,327 ± 1

isomer,energy
C=C1N=C[C@H](COC)[C@H](C)S1,0
C=C/N=C\C(COC)C(C)=S,82 ± 3
COCC1=CN2C[C@H]2S[C@H]1C,83 ± 3
C=C=NCC(COC)C(C)=S,100 ± 3
CO[C@H]1N=C2CC[C@@H]1[C@H](C)S2,116 ± 3
C=C1[N-]C=C(COC)C(C)[SH+]1,184 ± 3